Lowest calculated barriers found (gas phase, electronic energies; products apart; closed-shell steps only)

From CC(N)=C=C(C)[N+]1(C)[BH2-]C1
- C=[N+]1[BH2-]C1.CC#CC(C)N: activation energy 61 ± 1 kcal/mol, energy change 31 ± 1 kcal/mol

From BC[C@](C)(C#N)[C@H](C)N
- BCC(C)=C=N.CC=N: activation energy 55 ± 1 kcal/mol, energy change 46 ± 1 kcal/mol
- C[C@H](N)[C@@]1(C)C=NBC1: activation energy 65 ± 1 kcal/mol, energy change -18 ± 1 kcal/mol
- BCC(C)=C=N.C=CN: activation energy 66 ± 1 kcal/mol, energy change 49 ± 1 kcal/mol
- C[C@H](N)[C@@]1(C)[C]NBC1: activation energy 67 ± 1 kcal/mol, energy change 6 ± 1 kcal/mol
- BCC(C)(C#N)C=C.N: activation energy 72 ± 1 kcal/mol, energy change 18 ± 1 kcal/mol  (loss of ammonia)
- BCC(C)(C#N)C=N.C: activation energy 89 ± 2 kcal/mol, energy change 18 ± 1 kcal/mol  (loss of methane)
- BCC(C)C#N.CC=N: activation energy 99 ± 1 kcal/mol, energy change 19 ± 1 kcal/mol

From CNC(=O)CCP
- C/N=C(/O)CCP: activation energy 49 ± 1 kcal/mol, energy change 14 ± 1 kcal/mol  ([1,3] hydrogen shift)
- CNC1(O)CCP1: activation energy 56 ± 1 kcal/mol, energy change 25 ± 1 kcal/mol
- CN/C(O)=C\CP: activation energy 65 ± 1 kcal/mol, energy change 26 ± 1 kcal/mol  ([1,3] hydrogen shift)
- CNC1CCPO1: activation energy 68 ± 1 kcal/mol, energy change 2 ± 1 kcal/mol
- CNPCCC=O: activation energy 77 ± 1 kcal/mol, energy change 13 ± 1 kcal/mol
- CCP.CN=C=O: activation energy 87 ± 1 kcal/mol, energy change 18 ± 1 kcal/mol

From CNC(C)(S)SC
- CNC(C)=S.CS: activation energy 30 ± 1 kcal/mol, energy change 1 ± 1 kcal/mol  (loss of methanethiol)
- C[NH2+]C(C)([S-])SC: activation energy 30 ± 1 kcal/mol, energy change 16 ± 1 kcal/mol  ([1,3] hydrogen shift)
- C/N=C(/C)S.CS: activation energy 43 ± 1 kcal/mol, energy change 12 ± 1 kcal/mol  (loss of methanethiol)
- C=C(S)SC.CN: activation energy 73 ± 1 kcal/mol, energy change 21 ± 1 kcal/mol  (loss of methylamine)

From C/N=C(\Br)C1CNCS1
- C=NC[C@H]1S[C@@]1(Br)NC: activation energy 41 ± 1 kcal/mol, energy change 24 ± 1 kcal/mol
- C=NCC(S)/C(Br)=N/C: activation energy 50 ± 1 kcal/mol, energy change 18 ± 1 kcal/mol
- CN/C(Br)=C1\CNCS1: activation energy 71 ± 1 kcal/mol, energy change 9 ± 1 kcal/mol  ([1,3] hydrogen shift)
- C=N/C(Br)=C/CNCS: activation energy 74 ± 1 kcal/mol, energy change 26 ± 1 kcal/mol

From OCN1C[C@]12C[C@H]2C[SiH3]
- OCN1C[C@@H]2C[C@H]2C[SiH2]1: activation energy 73 ± 2 kcal/mol, energy change -38 ± 1 kcal/mol